Hydrogen transfer between molecules, calculated (gas phase, electronic energies; relative to separate molecules; products in contact)

reaction energy in kcal/mol
O=C(O)CBr.[CH2-][S+](C)C | C[S+](C)C.O=C([O-])CBr | -27.8 ± 0.6
O=C(O)CBr.[CH2-][S+](C)C | C[S+](C)C.[O-]/C(O)=C\Br | 0.2 ± 0.6
C1=NN[SiH2]C1.NC#CCNS | C1C[SiH2][NH+]=N1.NC#CCN[S-] | 26.5 ± 2.1
C/C=N/SC.C=CO/N=C/C | C=C/N=[S+]/C.C=CO[N-]CC | 43.7 ± 2.2